Computed activation energies (gas phase, no zero-point energy; from a machine-learned potential, ±0.5 kcal/mol)

reactant: CC(=O)/[NH+]=[CH:1]\N[BH3-:2]
product: CC(=O)N[CH2:1]N[BH2:2]
bonds: broken B2-H3; formed C1-H3
barrier: 29 kcal/mol

reactant: [BH3-][NH:2]/[CH:1]=[NH+:3]\C(C)=[O:4]
product: CC(=[NH:3])[OH:4].[BH3-][N+:2]#[CH:1]
bonds: broken C1-N3, N2-H5; formed O4-H5
barrier: 47 kcal/mol

reactant: [BH3-]N/C=[NH+:1]\C(C)=[O:2]
product: [BH3-]/[NH+]=C/[N:1]=C(\C)[OH:2]
bonds: broken N1-H3; formed O2-H3
barrier: 47 kcal/mol

reactant: CC(/[NH+]=C\[NH:1][BH3-:3])=[O:2]
product: CC1=[NH+]C=[N:1][BH2-:3][O:2]1.[H:4][H:5]
bonds: broken N1-H4, B3-H5; formed O2-B3, H4-H5
barrier: 52 kcal/mol